Calculated reactions, lowest barriers found (gas phase, no zero-point energy; products apart; closed-shell steps only; machine-learned potential)

Reactant: N=C(N)CCC(=O)O
Product: NC1=NC(O)(O)CC1
Barrier: 205 ± 2 kJ/mol
Reaction energy: 24 ± 2 kJ/mol

Reactant: N=C(N)CCC(=O)O
Product: N=C1CCC(O)(O)N1
Barrier: 209 ± 2 kJ/mol
Reaction energy: 39 ± 2 kJ/mol

Reactant: N=C(N)CCC(=O)O
Product: N.N#CCCC(=O)O
Barrier: 278 ± 2 kJ/mol
Reaction energy: 45 ± 2 kJ/mol

Reactant: N=C(N)CCC(=O)O
Product: CCC(=N)N.O=C=O
Barrier: 324 ± 2 kJ/mol
Reaction energy: -12 ± 2 kJ/mol

Reactant: N=C(N)CCC(=O)O
Product: N=C(N)CC=C(O)O
Barrier: 324 ± 2 kJ/mol
Reaction energy: 85 ± 2 kJ/mol

Reactant: N=C(N)CCC(=O)O
Product: N=C(N)CC=C=O.O
Barrier: 342 ± 2 kJ/mol
Reaction energy: 168 ± 2 kJ/mol

Reactant: N=C(N)CCC(=O)O
Product: CCC(=O)O.N=C=N
Barrier: 425 ± 2 kJ/mol
Reaction energy: 96 ± 2 kJ/mol


Reactant: CS(=O)CC(=N)N
Product: C=C(N)N.C=S=O
Barrier: 167 ± 2 kJ/mol
Reaction energy: 116 ± 2 kJ/mol

Reactant: CS(=O)CC(=N)N
Product: C[S+](O)/C=C(\[NH-])N
Barrier: 212 ± 2 kJ/mol
Reaction energy: 107 ± 2 kJ/mol

Reactant: CS(=O)CC(=N)N
Product: [CH2-][S+](O)CC(=N)N
Barrier: 221 ± 2 kJ/mol
Reaction energy: 127 ± 2 kJ/mol

Reactant: CS(=O)CC(=N)N
Product: N#CN.[CH2-][S+](C)O
Barrier: 254 ± 2 kJ/mol
Reaction energy: 207 ± 2 kJ/mol

Reactant: CS(=O)CC(=N)N
Product: N=C=N.[CH2-][S+](C)O
Barrier: 268 ± 2 kJ/mol
Reaction energy: 222 ± 2 kJ/mol

Reactant: CS(=O)CC(=N)N
Product: CS(=O)CC#N.N
Barrier: 277 ± 2 kJ/mol
Reaction energy: 64 ± 2 kJ/mol


Reactant: C#CCC(=N)N
Product: C=C=C.N#CN
Barrier: 218 ± 2 kJ/mol
Reaction energy: 78 ± 2 kJ/mol

Reactant: C#CCC(=N)N
Product: C#CC=C(N)N
Barrier: 238 ± 2 kJ/mol
Reaction energy: 4 ± 2 kJ/mol

Reactant: C#CCC(=N)N
Product: C=C=C.N=C=N
Barrier: 267 ± 2 kJ/mol
Reaction energy: 92 ± 2 kJ/mol


Reactant: N=C(N)CC1CCC1
Product: N.N#CCC1CCC1
Barrier: 275 ± 2 kJ/mol
Reaction energy: 32 ± 2 kJ/mol

Reactant: N=C(N)CC1CCC1
Product: CC1CCC1.N=C=N
Barrier: 405 ± 2 kJ/mol
Reaction energy: 92 ± 2 kJ/mol

Reactant: N=C(N)CC1CCC1
Product: CC1CCC1.N#CN
Barrier: 440 ± 2 kJ/mol
Reaction energy: 78 ± 2 kJ/mol


Reactant: N#CCC(=N)N
Product: N#CC=C(N)N
Barrier: 222 ± 2 kJ/mol
Reaction energy: -6 ± 2 kJ/mol

Reactant: N#CCC(=N)N
Product: C=C=N.N#CN
Barrier: 247 ± 2 kJ/mol
Reaction energy: 181 ± 2 kJ/mol

Reactant: N#CCC(=N)N
Product: N.N#CCC#N
Barrier: 278 ± 2 kJ/mol
Reaction energy: 65 ± 2 kJ/mol

Reactant: N#CCC(=N)N
Product: N#C[CH-]C(=N)[NH3+]
Barrier: 278 ± 2 kJ/mol
Reaction energy: 143 ± 2 kJ/mol

Reactant: N#CCC(=N)N
Product: C=C=N.N=C=N
Barrier: 288 ± 2 kJ/mol
Reaction energy: 195 ± 2 kJ/mol

Reactant: N#CCC(=N)N
Product: N=C=CC(=N)N
Barrier: 360 ± 2 kJ/mol
Reaction energy: 92 ± 2 kJ/mol

Reactant: N#CCC(=N)N
Product: CC#N.N=C=N
Barrier: 365 ± 2 kJ/mol
Reaction energy: 79 ± 2 kJ/mol

Reactant: N#CCC(=N)N
Product: N=C1CC(N)=N1
Barrier: 393 ± 2 kJ/mol
Reaction energy: 74 ± 2 kJ/mol

Reactant: N#CCC(=N)N
Product: N#CC/N=C/N
Barrier: 448 ± 9 kJ/mol
Reaction energy: 32 ± 2 kJ/mol


Reactant: COC(=O)CC(=N)N
Product: C=C(O)OC.N=C=N
Barrier: 255 ± 2 kJ/mol
Reaction energy: 200 ± 2 kJ/mol

Reactant: COC(=O)CC(=N)N
Product: COC1(O)CC(=N)N1
Barrier: 258 ± 2 kJ/mol
Reaction energy: 125 ± 2 kJ/mol

Reactant: COC(=O)CC(=N)N
Product: COC(=O)CC#N.N
Barrier: 273 ± 2 kJ/mol
Reaction energy: 57 ± 2 kJ/mol

Reactant: COC(=O)CC(=N)N
Product: CO/C(O)=C/C(=N)N
Barrier: 302 ± 2 kJ/mol
Reaction energy: 85 ± 2 kJ/mol

Reactant: COC(=O)CC(=N)N
Product: CO.NC1=NC(=O)C1
Barrier: 330 ± 2 kJ/mol
Reaction energy: 149 ± 2 kJ/mol

Reactant: COC(=O)CC(=N)N
Product: COC(C)=O.N#CN
Barrier: 417 ± 3 kJ/mol
Reaction energy: 77 ± 2 kJ/mol